Calculated reaction path (electronic energies, gas phase; ±0.7 kcal/mol)

C[C@H]1[C@@H](C=C=NO)P[C@H]1C → C[C@@H]1[C@H](C)P2[C@@H]1C[C]N2O

Reactant (Å):
C 0.93 -0.76 -2.22
C 0.82 -1.58 -0.95
P -0.91 -2.15 -0.48
C -0.63 -0.68 0.67
C -1.28 0.59 0.24
C -2.02 1.33 1.04
N -2.84 1.92 1.74
O -2.25 2.97 2.52
C 0.90 -0.79 0.39
C 1.71 0.49 0.41
H 0.22 0.06 -2.24
H 1.93 -0.35 -2.33
H 0.73 -1.39 -3.09
H 1.53 -2.41 -0.99
H -1.64 -1.50 -1.50
H -0.89 -0.88 1.71
H -1.16 0.93 -0.78
H -3.02 3.30 2.99
H 1.30 -1.47 1.14
H 1.36 1.20 -0.33
H 2.76 0.28 0.21
H 1.63 0.96 1.39

Transition state (Å), 45.6 kcal/mol above it:
C 0.84 -0.73 -2.19
C 0.78 -1.45 -0.85
P -0.94 -1.76 -0.14
C -0.22 -0.43 0.98
C -1.01 0.66 0.27
C -2.01 1.33 1.00
N -3.22 1.11 1.20
O -3.85 2.00 2.10
C 1.20 -0.67 0.43
C 2.11 0.53 0.27
H 0.28 0.20 -2.19
H 1.88 -0.49 -2.45
H 0.44 -1.35 -2.98
H 1.32 -2.39 -0.95
H -1.59 -0.12 -0.55
H -0.35 -0.43 2.06
H -0.43 1.29 -0.39
H -4.75 1.67 2.10
H 1.68 -1.39 1.10
H 1.71 1.27 -0.42
H 3.08 0.22 -0.11
H 2.27 1.01 1.23

Product (Å), at -4.6 kcal/mol:
C -0.08 -1.08 -1.83
C 0.31 -1.40 -0.40
P -1.03 -1.29 0.90
C 0.18 -0.01 1.51
C -0.55 1.35 1.45
C -1.77 1.31 0.56
N -1.97 0.08 0.24
O -3.11 -0.30 -0.48
C 1.19 -0.37 0.38
C 1.78 0.78 -0.43
H -0.47 -0.07 -1.92
H 0.78 -1.17 -2.50
H -0.85 -1.76 -2.18
H 0.73 -2.40 -0.35
H 0.12 2.16 1.16
H 0.58 -0.19 2.51
H -0.93 1.61 2.44
H -3.61 0.53 -0.47
H 2.02 -0.90 0.84
H 1.03 1.44 -0.85
H 2.37 0.37 -1.25
H 2.45 1.37 0.20

Bond lengths, start to saddle to product (Å; atoms in order): P3-H15 1.42, 1.82, 3.65; P3-N7 5.03, 3.90, 1.79; C5-H15 2.74, 1.28, 1.09


C=C1CC(C)(CC)CN1 → CCC1(C)CN=C(C)C1 ([1,3] hydrogen shift)

Reactant (Å):
C 3.06 -0.82 0.94
C 2.00 -0.35 0.27
C 1.00 0.65 0.76
C -0.31 0.21 0.08
C -0.90 -0.96 0.85
C -1.30 1.36 -0.07
C -2.58 1.00 -0.82
C 0.23 -0.28 -1.28
N 1.60 -0.70 -1.01
H 3.74 -1.54 0.50
H 3.28 -0.46 1.93
H 0.92 0.67 1.85
H 1.27 1.65 0.42
H -1.23 -0.64 1.84
H -0.15 -1.74 0.99
H -1.75 -1.40 0.33
H -1.55 1.73 0.93
H -0.80 2.18 -0.58
H -3.20 1.88 -0.96
H -3.17 0.26 -0.27
H -2.35 0.58 -1.80
H -0.37 -1.11 -1.68
H 0.21 0.52 -2.02
H 1.92 -1.57 -1.39

Transition state (Å), 63.5 kcal/mol above it:
C 3.26 -0.79 0.53
C 1.97 -0.21 0.26
C 0.89 0.58 0.92
C -0.37 0.17 0.12
C -1.06 -0.99 0.85
C -1.31 1.35 -0.08
C -2.58 1.04 -0.88
C 0.21 -0.35 -1.23
N 1.64 -0.53 -0.97
H 3.18 -1.85 0.74
H 3.95 -0.28 1.19
H 0.80 0.37 1.98
H 1.10 1.65 0.81
H -1.45 -0.65 1.81
H -0.35 -1.79 1.04
H -1.88 -1.40 0.26
H -1.59 1.74 0.90
H -0.76 2.15 -0.59
H -3.15 1.95 -1.06
H -3.22 0.34 -0.35
H -2.34 0.60 -1.85
H -0.25 -1.30 -1.53
H 0.08 0.36 -2.05
H 2.81 -1.03 -0.99

Product (Å), at -8.4 kcal/mol:
C 3.29 -0.62 0.48
C 1.90 -0.38 -0.00
C 0.88 0.38 0.81
C -0.43 0.08 0.07
C -1.12 -1.11 0.73
C -1.34 1.30 0.01
C -2.62 1.10 -0.80
C 0.10 -0.34 -1.32
N 1.49 -0.78 -1.15
H 3.27 -1.19 1.41
H 3.78 0.33 0.70
H 0.86 0.07 1.86
H 1.13 1.45 0.79
H -1.45 -0.85 1.74
H -0.43 -1.95 0.81
H -1.99 -1.44 0.16
H -1.60 1.60 1.03
H -0.78 2.13 -0.42
H -3.18 2.03 -0.88
H -3.27 0.36 -0.34
H -2.39 0.76 -1.81
H -0.48 -1.15 -1.77
H 0.10 0.49 -2.03
H 3.86 -1.16 -0.27

Changing bonds at start, saddle and product (Å; atoms numbered as listed): N9-H24 1.00, 1.27, 2.56; C1-H24 2.69, 1.60, 1.09


CC(F)(Br)ON1NCON1 → C1NN=NO1.CC(=O)Br.F

Reactant (Å):
C -0.92 2.17 -0.57
C -1.13 0.72 -0.90
F -2.25 0.28 -0.23
Br -1.52 0.52 -2.82
O -0.10 -0.13 -0.67
N 0.28 -0.05 0.92
N 1.59 -0.43 0.95
C 1.60 -1.86 0.60
O 0.36 -2.31 1.10
N -0.34 -1.10 1.53
H -0.07 2.55 -1.13
H -1.81 2.74 -0.82
H -0.72 2.25 0.50
H 2.11 0.16 0.31
H 1.65 -2.02 -0.48
H 2.42 -2.35 1.11
H -1.27 -1.19 1.12

Transition state (Å), 0.3 kcal/mol above it:
C -0.92 2.21 -0.68
C -1.04 0.74 -0.95
F -2.14 0.26 -0.20
Br -1.60 0.49 -2.86
O 0.01 -0.02 -0.75
N 0.32 -0.08 1.11
N 1.59 -0.51 1.09
C 1.56 -1.90 0.64
O 0.32 -2.34 1.15
N -0.38 -1.13 1.50
H -0.14 2.62 -1.31
H -1.86 2.72 -0.87
H -0.64 2.34 0.37
H 2.16 0.14 0.58
H 1.58 -1.97 -0.45
H 2.36 -2.47 1.11
H -1.30 -1.13 1.05

Product (Å), at -57.4 kcal/mol:
C -0.67 2.00 -0.96
C 0.27 1.01 -1.57
F -2.98 0.47 0.96
Br -0.46 0.19 -3.20
O 1.34 0.68 -1.18
N 0.44 -0.08 1.57
N 1.56 -0.84 1.36
C 1.12 -2.05 0.68
O -0.26 -2.09 1.06
N -0.58 -0.76 1.44
H -0.94 2.75 -1.69
H -1.58 1.48 -0.67
H -0.20 2.44 -0.09
H 2.25 -0.28 0.89
H 1.22 -1.99 -0.40
H 1.60 -2.93 1.08
H -2.25 -0.04 1.24

Bond lengths, start to saddle to product (Å; atoms in order): C2-F3 1.38, 1.41, 4.15; O5-N6 1.63, 1.89, 2.99; N10-H17 1.02, 1.02, 1.83; F3-H17 2.22, 2.05, 0.93